Loss of hydrogen fluoride, calculated barrier (gas phase, electronic energies; closed-shell steps only; machine-learned potential, ±0.02 eV)

barrier in eV
CC(O)C(F)(F)C=S>>CC(O)C(F)=C=S.F  3.19
COP(=O)(CC(F)F)OC>>COP(=O)(/C=C\F)OC.F  2.87
CC[C@H](C)C(=S)[C@@H](O)CF>>C=C(O)C(=S)C(C)CC.F  2.71
CC1(C)CC(CF)C1>>C=C1CC(C)(C)C1.F  2.79
CC(N)(F)CCCS>>CC(=N)CCCS.F  1.74
FC1(F)CCOCO1>>F.FC1=CCOCO1  2.86
CCN([C@H](C)F)[C@H](O)F>>CCN(C=O)C(C)F.F  1.04
C=C(C)C(F)(F)CC>>C=C(C)/C(F)=C/C.F  2.73
CC(CO)C(F)=S>>CC1COC1=S.F  2.19
C[C@](N)(N=O)[C@H](O)F>>CC(N)(C=O)N=O.F  2.07
CCOC[C@](F)(PC)[C@@H](O)F>>CCOCC(F)(C=O)PC.F  2.04
CCC/C(=C/O)C(C)F>>C/C=C(\C=O)CCC.F  1.37
C=CC(C)(F)CCl>>C=C/C(C)=C/Cl.F  2.69
CC(C)/C(F)=C/O>>CC(C)C=C=O.F  2.74
CC(N)(F)CCCS>>C=C(N)CCCS.F  1.82
COP(C)(=O)OCCF>>C=COP(C)(=O)OC.F  2.88
O=C([C@@H](C[SiH3])OF)[C@H](Cl)CO>>F.O=C(C[SiH3])C(=O)C(Cl)CO  1.56
F[C@H]1O[C@H]2C=C2[C@@H]1F>>F.FC1=CC2=CC2O1  3.26
COP(=O)(CCF)OC>>C=CP(=O)(OC)OC.F  2.72
CCOC[C@](F)(PC)[C@@H](O)F>>CCOC/C(=P/C)C(O)F.F  2.64